Lowest calculated barriers found (gas phase, no zero-point energy; reactants and products apart; from a machine-learned potential, ±0.7 kcal/mol)

# CP(O)C(O)Br.FC#COCP

| product | barrier (kcal/mol) | reaction energy (kcal/mol) |
|---|---|---|
| CP(O)C(Br)O/C(=C/F)OCP | 35 | -54 |

# C=C(F)C/N=N/C(C)P

| product | barrier (kcal/mol) | reaction energy (kcal/mol) |
|---|---|---|
| C=C(F)CNN1PC1C | 45 | 9 |
| C/C(P)=N/N1CC1(C)F | 48 | 2 |
| C=C(F)CN/N=C(/C)P | 67 | -3 |
| C=C=C/N=N/C(C)P.F | 76 | 24 |